Isomers, calculated energies in kcal/mol (gas phase, no zero-point energy; best shapes found; ±0.4 kcal/mol)

isomer,energy
C=CC(=N)CS,0.0
C=CC1(N)CS1,1.5
C=C=C(N)CS,16.2